Calculated barriers (gas phase, no zero-point energy; relative to separate molecules; closed-shell steps only)

Reactions of C=NC1C=NC1.N/C(Cl)=C\P
→ N[C@@](Cl)(C=P)CN[C@H]1C=NC1: barrier 22.6 ± 0.8 kcal/mol  (addition)
→ C=N[C@@H]1CN[C@@H]1[C@@H](P)C(=N)Cl: barrier 23.1 ± 0.8 kcal/mol  (addition)
→ C=NC1CN(C(N)(Cl)C=P)C1: barrier 29.7 ± 0.8 kcal/mol  (addition)
→ CN([C@@H]1C=NC1)[C@H](P)C(=N)Cl: barrier 43.9 ± 0.8 kcal/mol  (addition)
→ C=NC1=CN([C@@H](P)[C@H](N)Cl)C1: barrier 44.0 ± 0.8 kcal/mol  (addition)


Reactions of Br[BH-]1C=[O+]CC1.CPSCCl
→ CPSC.ClC1OCCB1Br: barrier 32.4 ± 0.8 kcal/mol


Reactions of CC/C=C(\N=O)C(N)CC
→ CCC=N.CCCC#[N+][O-]: barrier 62.8 ± 2.1 kcal/mol


Reactions of CC(C)/C=N\C=N\CCl
→ CC(C)=C/N=C\NCCl: barrier 33.0 ± 0.6 kcal/mol  ([1,5] hydrogen shift)


Reactions of C[C@@]12ON1C[C@@]2(O)Br
→ Br.CC12ON1CC2=O: barrier 32.9 ± 0.7 kcal/mol  (loss of hydrogen bromide)
→ C[C@]12O[C@@]1(O)CN2Br: barrier 45.5 ± 0.6 kcal/mol


Reactions of CCC(Cl)=C=O.NN1OC=C1Cl
→ CC[C@@]1(Cl)[C]O[C@H]2ON(N)[C@]21Cl: barrier 31.1 ± 0.8 kcal/mol  ([3+2] cycloaddition)


Reactions of C/C=N\OC(N)(CN)COC
→ CCN=O.CO/C=C(\N)CN: barrier 54.9 ± 0.8 kcal/mol
→ C=C[N-][OH+]C(N)(CN)COC: barrier 63.1 ± 0.8 kcal/mol  ([1,4] hydrogen shift)


Reactions of CN(N)C(=O)CO
→ C/[N+]([NH-])=C(/O)CO: barrier 34.9 ± 0.5 kcal/mol  ([1,4] hydrogen shift)
→ CN(N)C1(O)CO1: barrier 49.4 ± 0.5 kcal/mol
→ CN(N)/C(O)=C\O: barrier 67.4 ± 0.5 kcal/mol  ([1,3] hydrogen shift)
→ C=NC(=O)CO.N: barrier 70.8 ± 0.5 kcal/mol  (loss of ammonia)
→ C=NN.O=CCO: barrier 88.5 ± 0.5 kcal/mol